Isomers by computed energy, kcal/mol (gas phase, electronic energies; best shapes found; from a machine-learned potential)

isomer,energy
CCC1=C(C)OC=CC1C,0.0
C=C/C(C)=C(/CC)C(C)=O,3.9 ± 0.4
C/C=C(CC)/C(C)=C\C=O,5.5 ± 0.4
CCC1=C(C)C[C@@H]2O[C@]12C,7.2 ± 0.4
CCC1=C(C)[C@@H](C=O)[C@@H]1C,11.1 ± 0.4

---

isomer,energy
C=NC1=C(O)C(=O)C1=N,0.0
NC1=C=NCC(=O)C1=O,17.9 ± 0.6
N=C1C#[N+]CC(O)=C1[O-],33.5 ± 2.1
N=C1C(=O)C2(O)CN=C12,53.4 ± 0.6
N=C1[C@@]2(O)[C@@]3(O)C=N[C@@]132,80.0 ± 0.6

---

isomer,energy
S[C@H]1[C@@H]2CCOP12,0.0
O=CC[C@@H]1P[C@H]1S,16.9 ± 0.5
O=CCCPC=S,17.1 ± 0.5
O=CCC(P)C=S,19.8 ± 0.5
O[C@@H]1C[C@H]2[C@H](S)P12,22.3 ± 0.5
O/C=C/[C@@H]1P[C@H]1S,25.4 ± 0.5
O[C@H]1C[C@@H]2P[C@H]2S1,46.7 ± 0.5
O=CCC=[PH]=CS,54.8 ± 0.5

---

isomer,energy
S=C1CC2=CCOC2N1,0.0
C=C(C=O)CCN=C=S,1.1 ± 0.6
C/C(=C/N=C=S)CC=O,1.2 ± 0.6
C/C(=C\N=C=S)CC=O,1.6 ± 0.6
C=C1CCOC1N=C=S,6.1 ± 0.6
N#CSCC1=COCC1,8.1 ± 0.6
C=CC(=C)C(O)N=C=S,12.9 ± 0.6
C=C(/C=N\C=S)CC=O,22.2 ± 0.6

---

isomer,energy
C[C@@H]1CS[C@@](C)(Cl)C1,0.0
C/C(Cl)=C\C(C)CS,19.9 ± 0.6
C=C(Cl)CC(C)CS,22.2 ± 0.6

---

isomer,energy
CC1=CCC=C1CS,0.0
CC1=C(CS)CC=C1,0.4 ± 0.6
CC1=C(CS)C=CC1,0.8 ± 0.6
CC1=C2CSC2CC1,10.8 ± 0.6
SCC1=C2CC2CC1,50.9 ± 0.6